Computed reactant, transition state and product (gas phase, electronic energies; from a machine-learned potential, ±2 kJ/mol)

O=C(O)NC(O)F → N=C(O)O.O=CF

Start (Å)
O 1.2 1.1 -0.4
C 0.9 0.4 0.5
O 1.4 0.5 1.7
N -0.1 -0.5 0.5
C -1.1 -0.5 -0.6
O -0.5 -0.4 -1.8
F -2.0 0.5 -0.3
H 2.2 1.1 1.7
H -0.4 -0.9 1.4
H -1.6 -1.5 -0.5
H 0.1 0.3 -1.7

Saddle point (Å), 110 kJ/mol above the start
O 1.3 0.8 -0.5
C 0.8 0.3 0.6
O 1.5 0.6 1.7
N -0.3 -0.3 0.7
C -1.3 -0.6 -0.9
O -0.6 -0.1 -1.8
F -2.4 0.1 -0.5
H 2.3 1.1 1.5
H -0.6 -0.6 1.6
H -1.4 -1.6 -0.8
H 0.6 0.6 -1.2

Product (Å), 70 kJ/mol from the start
O 1.3 0.6 -0.3
C 1.0 0.0 0.9
O 2.1 0.0 1.7
N -0.1 -0.5 1.1
C -1.9 -0.0 -1.3
O -1.0 0.5 -1.8
F -3.1 -0.1 -1.9
H 2.8 0.5 1.3
H -0.1 -1.0 2.1
H -1.9 -0.5 -0.3
H 0.5 0.6 -0.8

Changing bonds at start, saddle and product (Å; atoms numbered as listed): N4–C5 1.44, 1.88, 3.09; O6–H11 0.97, 1.54, 1.83; O1–H11 1.87, 1.01, 0.97


CN[C@H](C)[C@H](F)OC → CC(C=O)N(C)C.F (loss of hydrogen fluoride)

Start (Å)
C -0.6 -2.0 -0.7
N -0.6 -0.6 -0.5
C 0.2 -0.1 0.6
C -0.2 -0.6 2.0
C 0.3 1.4 0.6
F -1.0 1.9 0.5
O 1.1 2.0 -0.3
C 0.9 1.7 -1.7
H -1.3 -2.3 -1.6
H 0.4 -2.4 -0.9
H -1.0 -2.6 0.1
H -1.6 -0.3 -0.3
H 1.2 -0.5 0.4
H -1.2 -0.2 2.2
H -0.2 -1.7 2.0
H 0.5 -0.3 2.7
H 0.7 1.7 1.5
H 1.5 2.4 -2.3
H -0.2 1.8 -2.0
H 1.2 0.6 -2.0

Saddle point (Å), 259 kJ/mol above the start
C -0.5 -1.6 -0.9
N -0.4 -0.2 -0.4
C 0.4 -0.0 0.8
C -0.3 -0.5 2.1
C 0.6 1.5 0.8
F -0.7 2.1 1.1
O 1.1 1.9 -0.4
C 0.5 0.8 -2.0
H -1.0 -1.6 -1.9
H 0.5 -2.0 -1.0
H -1.1 -2.2 -0.2
H -1.3 0.2 -0.3
H 1.3 -0.5 0.6
H -1.3 -0.0 2.1
H -0.4 -1.6 2.1
H 0.3 -0.2 2.9
H 1.3 1.8 1.6
H 0.6 1.8 -2.3
H -0.3 0.3 -2.5
H 1.4 0.2 -2.0

Product (Å), -42 kJ/mol from the start
C -0.7 -1.5 -0.6
N -0.3 -0.1 -0.5
C 0.8 0.1 0.5
C 0.4 -0.4 1.9
C 1.1 1.5 0.6
F -2.4 1.2 0.3
O 2.2 2.0 0.8
C 0.1 0.3 -1.8
H -1.5 -1.6 -1.4
H 0.1 -2.2 -0.8
H -1.2 -1.8 0.3
H -1.6 0.7 -0.0
H 1.7 -0.4 0.1
H -0.6 0.0 2.2
H 0.3 -1.5 1.9
H 1.2 -0.2 2.6
H 0.2 2.2 0.6
H 0.4 1.4 -1.8
H -0.7 0.3 -2.5
H 1.0 -0.2 -2.2

Changing bonds at start, saddle and product (Å; atoms numbered as listed): N2–H12 1.01, 1.02, 1.62; C5–F6 1.40, 1.46, 3.47; O7–C8 1.43, 2.04, 3.68; N2–C8 2.98, 2.05, 1.46; F6–H12 2.35, 2.41, 0.96